Computed reactions, easiest found (electronic energies, gas phase; relative to separate molecules)

Start: C=C/C=C/C=O.CBC
1. C=CCC(C=O)B(C)C; barrier 5 ± 1 kcal/mol; reaction energy -28 ± 1 kcal/mol
2. CB(C)CC/C=C/C=O; barrier 6 ± 1 kcal/mol; reaction energy -32 ± 1 kcal/mol
3. CB(C)C/C=C\CC=O; barrier 25 ± 1 kcal/mol; reaction energy -28 ± 1 kcal/mol
4. C=CC(/C=C\O)CBC; barrier 41 ± 1 kcal/mol; reaction energy -8 ± 1 kcal/mol
5. CBCC(C=O)/C=C\C; barrier 46 ± 2 kcal/mol; reaction energy -16 ± 1 kcal/mol
6. C=CC/C=C\[O+]1C[BH-]1C; barrier 48 ± 1 kcal/mol; reaction energy +10 ± 1 kcal/mol

* * *

Start: C/C=C/C(=O)OC.P
1. COC(=O)CC(C)P; barrier 43 ± 1 kcal/mol; reaction energy -22 ± 1 kcal/mol
2. CCC(P)C(=O)OC; barrier 45 ± 2 kcal/mol; reaction energy -22 ± 1 kcal/mol

* * *

Start: C#[N+][O-].C=C/C=C\C
1. C=C[C@H]1C=NO[C@H]1C; barrier 14 ± 1 kcal/mol; reaction energy -43 ± 1 kcal/mol
2. C/C=C\C1CC=NO1; barrier 15 ± 1 kcal/mol; reaction energy -42 ± 1 kcal/mol
3. C=C[C@H]1ON=C[C@H]1C; barrier 16 ± 1 kcal/mol; reaction energy -42 ± 1 kcal/mol
4. CC/C=C/CC#[N+][O-]; barrier 51 ± 1 kcal/mol; reaction energy -25 ± 1 kcal/mol
5. C=C=CC(C)[N+](=C)[O-]; barrier 51 ± 1 kcal/mol; reaction energy -8 ± 1 kcal/mol
6. C/C=C/C(C)C#[N+][O-]; barrier 51 ± 1 kcal/mol; reaction energy -26 ± 1 kcal/mol

* * *

Start: CC12CC=C1ON(C#CBr)S2
1. CC12CC(C1=O)[S+]2N=C=[C-]Br; barrier 3 ± 1 kcal/mol; reaction energy -25 ± 1 kcal/mol
2. CC1(/[S+]=N/C#CBr)CC=C1[O-]; barrier 9 ± 1 kcal/mol; reaction energy -17 ± 2 kcal/mol
3. C=CC1=C(C)SN(C#CBr)O1; barrier 33 ± 1 kcal/mol; reaction energy -20 ± 1 kcal/mol